Calculated reaction energies (electronic energies, gas phase; products apart; closed-shell steps only; ±0.7 kcal/mol)

**CN(CCCl)C(=O)CS(C)(=O)=O**
- CN(CCCl)/C(O)=C\S(C)(=O)=O: reaction energy 24 kcal/mol  ([1,3] hydrogen shift)
- CN(CCCl)/C(O)=C/S(C)(=O)=O: reaction energy 12 kcal/mol  ([1,3] hydrogen shift)
- CN(CCCl)C(=O)C=S(C)(=O)O: reaction energy 39 kcal/mol  ([1,3] hydrogen shift)
- C=S(=O)(O)CC(=O)N(C)CCCl: reaction energy 43 kcal/mol  ([1,3] hydrogen shift)
- C=CCl.CNC(=O)CS(C)(=O)=O: reaction energy 19 kcal/mol
- C=NCCCl.CS(=O)(=O)C[C]O: reaction energy 90 kcal/mol

* * *

**CC(=O)OCN(C)C(=O)CCN**
- C=C(O)OCN(C)C(=O)CCN: reaction energy 27 kcal/mol  ([1,3] hydrogen shift)
- C=NCOC(C)=O.NCCC=O: reaction energy 38 kcal/mol
- C=NCOC(C)=O.NCC[C]O: reaction energy 89 kcal/mol
- C=N.CC(=O)OCN(C)C(C)=O: reaction energy 22 kcal/mol

* * *

**CN(CC1CC1)C(=O)CS**
- C/N=C(/O)CS.C=C1CC1: reaction energy 43 kcal/mol
- C=CCCN(C)C(=O)CS: reaction energy -5 kcal/mol
- C/C=C/CN(C)C(=O)CS: reaction energy -7 kcal/mol
- CN1C[C@H]2C[C@H]2[C@]1(O)CS: reaction energy 7 kcal/mol
- C/N=C/C1CC1.O=CCS: reaction energy 33 kcal/mol
- C=CCCO/C(CS)=N/C: reaction energy 12 kcal/mol
- C=NCC1CC1.O=CCS: reaction energy 38 kcal/mol

* * *

**CC(=O)N(C)Cc1ccncc1**
- C=C1C=CN=CC1O/C(C)=N\C: reaction energy 55 kcal/mol  ([3,3] sigmatropic shift)
- CN1C=C2C=CN=C[C@H]2[C@@]1(C)O: reaction energy 33 kcal/mol
- C/N=C\c1ccncc1.CC=O: reaction energy 38 kcal/mol  (loss of acetaldehyde)

* * *

**CC(=O)OCN(C)C(=O)CC1CC1**
- CC(=O)OCN(C)/C(O)=C/C1CC1: reaction energy 20 kcal/mol  ([1,3] hydrogen shift)
- C/C=C/CC(=O)N(C)COC(C)=O: reaction energy -8 kcal/mol

* * *

**CC#CCC(=O)N(C)C**
- CC#C/C=C(/O)N(C)C: reaction energy 21 kcal/mol  ([1,3] hydrogen shift)
- C=C=C1CC1(O)N(C)C: reaction energy 46 kcal/mol
- Cc1ccc(N(C)C)o1: reaction energy -15 kcal/mol
- CC1=CC1C(=O)N(C)C: reaction energy 17 kcal/mol
- CC1=C=CC(N(C)C)O1: reaction energy 51 kcal/mol
- CN(C)C(=O)CC1=CC1: reaction energy 23 kcal/mol

* * *

**CN(C[N+](=O)[O-])C(=O)CS(C)=O**
- C=NC.CS(=O)CC(=O)ON=O: reaction energy 29 kcal/mol
- CN(CON=O)C(=O)CS(C)=O: reaction energy 1 kcal/mol  ([1,2] shift of a group)
- C=[N+](C)/C([O-])=C\S(C)=O.O=NO: reaction energy 52 kcal/mol
- CN(CN=O)C(=O)CS(C)(=O)=O: reaction energy -15 kcal/mol  ([1,6] shift of a group)
- C=NC(=O)CS(C)=O.CON=O: reaction energy 32 kcal/mol

* * *

**CN(CCCO)C(=O)CO**
- CN(CCCO)C1(O)CO1: reaction energy 37 kcal/mol
- CN(CCCO)/C(O)=C\O: reaction energy 30 kcal/mol  ([1,3] hydrogen shift)
- C=CCN(C)C(=O)CO.O: reaction energy 12 kcal/mol  (loss of water)
- CN1CC[C@H](O)[C@]1(O)CO: reaction energy 6 kcal/mol
- C=CCO.CNC(=O)CO: reaction energy 20 kcal/mol
- CN1[C@H](CCO)[C@]1(O)CO: reaction energy 32 kcal/mol
- C=CO.CN(C)C(=O)CO: reaction energy 21 kcal/mol
- C=O.CCN(C)C(=O)CO: reaction energy 18 kcal/mol  (loss of formaldehyde)
- C=O.CN(C=O)CCCO: reaction energy 23 kcal/mol  (loss of formaldehyde)
- CC(O)CN(C)C(=O)CO: reaction energy -5 kcal/mol